Easiest calculated reactions found for [SiH3]c1ccccc1, by partner (electronic energies, gas phase; reactants and products apart; closed-shell steps only; from a machine-learned potential, ±0.7 kcal/mol)

phosphaethene: [SiH3]C1=C[C@H]2C=C[C@@H]1CP2, barrier 17.4 kcal/mol, ΔE -9.5 kcal/mol
formonitrile oxide: [SiH3][C@]12C=CC=C[C@H]1ON=C2, barrier 20.5 kcal/mol, ΔE -11.3 kcal/mol
dimethylborane: CB(C)C1C=C([SiH3])C=CC1, barrier 22.2 kcal/mol, ΔE +1.0 kcal/mol
cyclopentadiene: C1=CC([SiH2]c2ccccc2)CC1, barrier 29.1 kcal/mol, ΔE -26.6 kcal/mol
hydrogen bromide: Br[SiH2]c1ccccc1.[H][H], barrier 31.5 kcal/mol, ΔE -19.8 kcal/mol
isoprene: CC(C)=CC[SiH2]c1ccccc1, barrier 32.9 kcal/mol, ΔE -32.2 kcal/mol
dimethylamine: CN(C)[SiH2]c1ccccc1.[H][H], barrier 35.4 kcal/mol, ΔE -9.3 kcal/mol
2-methoxybutadiene: C=C(OC)[C@H]1C[C@@]2([SiH3])C=C[C@@H]1C=C2, barrier 36.1 kcal/mol, ΔE +7.1 kcal/mol
1,3-butadiene: [SiH3][C@]12C=CC=C[C@H]1CC=CC2, barrier 36.8 kcal/mol, ΔE -7.0 kcal/mol
hydrogen cyanide: [SiH3]C1=C[C@H]2C=C[C@@H]1C=N2, barrier 43.8 kcal/mol, ΔE +20.6 kcal/mol
methanethiol: CS[SiH2]c1ccccc1.[H][H], barrier 44.0 kcal/mol, ΔE -11.8 kcal/mol
trimethylamine: C.CN(C)[SiH2]c1ccccc1, barrier 75.3 kcal/mol, ΔE -28.9 kcal/mol